Computed reactions, easiest found (electronic energies, gas phase; relative to separate molecules; machine-learned potential, ±0.04 eV)

reaction, barrier, reaction energy (eV)
CP/C=C(\C)S.N=CC1(Cl)CO1>>CP[C@H](NC[C@]1(Cl)CO1)C(C)=S  1.41  -0.84
CP/C=C(\C)S.N=CC1(Cl)CO1>>CP[C@H]1NC=C(Cl)OC[C@]1(C)S  2.50  -1.41